Isomers by computed energy, kcal/mol (gas phase, electronic energies; best shapes found; from a machine-learned potential, ±0.4 kcal/mol)

isomer,energy
CC1OCPO1,0.0
C=POC(C)O,2.4
CCOCP=O,10.8
C=COCPO,14.4
C=COPCO,19.1
CC(O)OC=P,22.4

isomer,energy
OCC1=NCCO1,0.0
O/C=C1/NCCO1,16.9
OC=C=NCCO,38.2